[1,3] hydrogen shift: 10 computed examples (gas phase, no zero-point energy; closed-shell steps only; ±0.6 kcal/mol)

(barrier, reaction energy; kcal/mol)
C=C(OCC)C(C)(N)S | C=C(OCC)C(C)([NH3+])[S-] | 31.2 | 19.5
CNCC(C)C=C(N)N | CNCC(C)/C=C(\[NH-])[NH3+] | 54.9 | 43.9
CC(=O)SCO | C=C(O)SCO | 69.8 | 20.0
C#CCCC(=O)SC | C#CC/C=C(\O)SC | 74.6 | 19.9
C=CC(CN)C(=C)N | C=CC(CN)C(C)=N | 64.0 | -3.7
CN(CN)CC(N)O | C[NH+](CN)C[C-](N)O | 72.2 | 67.5
COC(=O)CC(=O)SCCF | CO/C(O)=C/C(=O)SCCF | 64.2 | 7.5
CC(=O)CCSC(=O)CC=O | C=C(O)CCSC(=O)CC=O | 69.7 | 12.1
COCCC(=O)SCC(N)=O | COCCC(=O)SCC(=N)O | 48.2 | 12.5
COCC(=O)SCC(=O)O | CO/C=C(/O)SCC(=O)O | 72.7 | 17.3